Computed reactant, transition state and product (gas phase, electronic energies; ±3 kJ/mol)

C=C(S)/C(SCC)=C1\CN1 → CCSC1=C(S)CCC1=N ([1,5] shift of a group)

Start (Å)
C 2.94 -0.75 0.06
C 1.72 -0.96 -0.44
S 1.14 -2.52 -1.04
C 0.70 0.12 -0.52
S -0.24 0.23 -2.01
C -1.90 0.58 -1.38
C -2.43 -0.47 -0.42
C 0.52 0.93 0.51
C 0.71 1.30 1.90
N -0.20 2.04 0.96
H 3.23 0.24 0.37
H 3.66 -1.55 0.16
H 2.21 -3.21 -0.62
H -2.51 0.61 -2.29
H -1.92 1.58 -0.95
H -2.46 -1.45 -0.90
H -1.79 -0.55 0.46
H -3.44 -0.21 -0.10
H 1.58 1.87 2.21
H 0.26 0.67 2.65
H -1.18 1.83 1.13

Saddle point (Å), 123 kJ/mol above the start
C 2.66 -0.69 0.46
C 1.58 -0.85 -0.35
S 1.15 -2.40 -1.07
C 0.65 0.22 -0.57
S -0.28 0.32 -2.05
C -1.98 0.55 -1.46
C -2.47 -0.59 -0.60
C 0.44 1.04 0.50
C 1.13 1.00 1.77
N -0.27 2.17 0.66
H 3.08 0.28 0.63
H 3.24 -1.55 0.80
H 2.24 -3.05 -0.64
H -2.55 0.61 -2.39
H -2.05 1.51 -0.96
H -2.42 -1.54 -1.13
H -1.86 -0.68 0.31
H -3.50 -0.42 -0.29
H 1.87 1.76 1.97
H 0.71 0.46 2.61
H -0.78 2.16 1.54

Product (Å), -228 kJ/mol from the start
C 2.25 -0.49 0.81
C 1.44 -0.77 -0.42
S 1.77 -2.11 -1.48
C 0.48 0.15 -0.64
S -0.51 0.20 -2.08
C -2.16 0.48 -1.38
C -2.62 -0.63 -0.46
C 0.48 1.13 0.45
C 1.50 0.66 1.48
N -0.26 2.17 0.49
H 3.27 -0.21 0.54
H 2.32 -1.38 1.44
H 2.74 -2.63 -0.72
H -2.80 0.54 -2.27
H -2.16 1.44 -0.89
H -2.62 -1.59 -0.97
H -1.95 -0.71 0.41
H -3.62 -0.42 -0.09
H 2.15 1.49 1.78
H 0.97 0.32 2.37
H -0.08 2.70 1.34

Changing bonds at start, saddle and product (Å; atoms numbered as listed): C9-N10 1.51, 2.13, 2.52; C1-C9 3.54, 2.63, 1.54